[1,5] shift of a group, calculated (gas phase, electronic energies; closed-shell steps only)

barrier, reaction energy in kJ/mol
- CC1=C(C(=S)Cl)CN1 → CC(=N)C1=C(Cl)SC1: 117 ± 2, -35 ± 2
- O=[N+]([O-])/C=C\OC(F)(F)F → O=[N+](/C=C\[O-])OC(F)(F)F: 315 ± 3, +41 ± 3
- CC=C=C(O)/C=C\F → C#C/C(O)=C\C(C)F: 346 ± 2, -12 ± 2
- C#CC(N)=C=C(C)C → CC#CC(N)=C=CC: 363 ± 2, -8 ± 2
- CCC(=C=C(C)C)C(Br)=C=O → CC#C/C(CC)=C(/Br)C(C)=O: 278 ± 3, -36 ± 3
- N#C/C(N)=C1\CO1 → NC1=C=NCC1=O: 158 ± 2, +75 ± 9
- C=C(C)C#CC(F)S → CC(=C=C=CF)CS: 270 ± 2, +35 ± 2
- OC1(F)C=C(Cl)N=N1 → OC1=NN=C(Cl)C1F: 211 ± 2, -10 ± 2
- C=C(C)C#CC(F)S → CC(=C=C=CS)CF: 303 ± 2, +22 ± 2
- CC1=CC=N[C@H](C)[C@@H]1C → CC1=CC(C)N(C)C=C1: 286 ± 3, +32 ± 3